Ring closure (ring of 6), calculated (electronic energies, gas phase; closed-shell steps only)

reaction energy, barrier in eV
C=NC1=C(C(=C)S)C(O)SC1>>OC1SCC2=NCCC(S)=C21  -1.12 ± 0.03  0.81 ± 0.03
C#CCCC(=N)[O-]>>O=C1CC[C-]=CN1  +0.29 ± 0.02  0.97 ± 0.02
CC(=O)C(Cl)=C=C=C=O>>Cc1oc(=O)c#cc1Cl  +0.65 ± 0.03  0.98 ± 0.03
C=C/C(Cl)=C(\N=C/C)[SiH2]C>>C[SiH2]C1=NC(C)CC=C1Cl  -0.76 ± 0.03  1.23 ± 0.03
C=C(C#COC)C(=C)CN>>C=C1[C-]=C(OC)[NH2+]CC1=C  +0.98 ± 0.03  1.31 ± 0.03
C=C(C=O)N=C=C=S>>O=CC1=NC#CSC1  +0.62 ± 0.09  1.44 ± 0.09
C#C/N=C(/N=C(\C)N)C(=N)N>>C/C(N)=N\C1=C(N)NC=C=N1  +0.53 ± 0.03  2.28 ± 0.09
C/C(C#CC=O)=C\F>>CC1=C=C=COC1F  +1.71 ± 0.02  2.42 ± 0.02
C=CC#CCNC>>C[NH+]1C[C-]=C=CC1  +2.83 ± 0.02  2.85 ± 0.02
N=C(N)C#C/C(C=S)=C\N>>NC1=C=C=C(C=S)C(N)N1  +1.81 ± 0.03  3.11 ± 0.03